Isomers by computed energy, kcal/mol (gas phase, no zero-point energy; best shapes found; machine-learned potential, ±0.6 kcal/mol)

C/C=C(\C=S)CCC=O  0
CC1S/C1=C\CCC=O  8
C[C@@H]1[C@H]2CC=CO[C@@]12S  10
C[C@H]1C(=S)[C@@H]1CCC=O  19
C[C@H]1C(=S)[C@@H]1C/C=C/O  28
CC1=C2S[C@H](O)CC[C@H]12  29
C[C@@H]1C2=C1S[C@@H](O)CC2  30
CC1=C2SOCCCC12  42

N[C@H]1C=NSC[C@H]1N  0
N[C@@H]1CSN[C@@H]2N[C@@H]21  17
N[C@H]1[C@@H]2NSC[C@H]1N2  21
N[C@@H]1CSN=[C-][C@@H]1[NH3+]  63

CC(Cl)C1=NSC1=O  0
CC1=NC1(Cl)C(=O)S  5
C/C=N\C1(Cl)SC1=O  6
C[C@H]1N2SC(=O)[C@@]12Cl  14

C=[NH+]/N=C(\[O-])F  0
FC1=NNCO1  9
FC1[N-][NH+]=CO1  20

N#C[C@H](N)[C@H](O)CO  0
N=C1O[C@H](CO)[C@H]1N  13
N[C@@H]1[C@H]2CO[C@]1(N)O2  22
N=C=C(N)C(O)CO  28

C1=NO[C@H]2C[C@@H]1O2  0
O=CC/C=C\N=O  1
[C]1NO[C@H]2C[C@@H]1O2  33